Addition, calculated (electronic energies, gas phase; relative to separate molecules; closed-shell steps only; machine-learned potential)

reaction energy in kcal/mol
C=C(Br)C(N)=O.NC1=CCP1N>>C[C@@](Br)(C(N)=O)[C@@H]1CP(N)C1=N  -29.3 ± 0.8
COC(=O)Cc1ccncc1.O=CO>>COC(O)(Cc1ccncc1)OC=O  +2.6 ± 1.0
CO.COC(=O)CC(C)C>>COC(O)(CC(C)C)OC  +3.9 ± 0.4
C=C(Br)C(N)=O.NC1=CCP1N>>NC1=CC(C/C(Br)=C(/N)O)P1N  -3.9 ± 0.8
CC#CCOC(C)=O.NO>>C/C=C(\COC(C)=O)ON  -29.5 ± 0.7
CC(=O)OCC(N)=O.P>>CC(OP)OCC(N)=O  -1.9 ± 0.6